Isomers, calculated energies in kcal/mol (gas phase, no zero-point energy; best shapes found)

| isomer | energy |
|---|---|
| CBS/C=N/C | 0.0 |
| BS/C(C)=N/C | 11.3 ± 0.4 |
| C[BH2-][S+]=C=NC | 27.1 ± 0.4 |
| C=N/C=[S+]/[BH2-]C | 40.4 ± 0.4 |

| isomer | energy |
|---|---|
| OC(F)=C=C(Cl)Br | 0.0 |
| OC(Br)=C=C(F)Cl | 2.7 ± 0.5 |
| OC(Cl)=C=C(F)Br | 2.8 ± 0.5 |
| OC#CC(F)(Cl)Br | 12.4 ± 0.5 |
| O[C]/C(Br)=C(/F)Cl | 23.9 ± 0.5 |

| isomer | energy |
|---|---|
| C/C=C/C(Cl)=C=O | 0.0 |
| C=CC1O/C1=C\Cl | 27.4 ± 0.5 |
| C/C=C/OC#CCl | 44.8 ± 0.5 |
| CC1C=[O+][C-]=C1Cl | 58.0 ± 0.5 |

| isomer | energy |
|---|---|
| C/C(O)=[O+]/CCC(=O)O | 0.0 |
| CC(=O)OCCC(O)=[OH+] | 11.2 ± 0.4 |
| C=C(O)OCCC(O)=[OH+] | 33.5 ± 0.4 |

| isomer | energy |
|---|---|
| C=CC/C(=C/C(=O)[O-])C(=O)OO | 0.0 |
| C=CCC1=CC(=O)OC1([O-])OO | 0.9 ± 0.5 |
| [CH2-]C(CC1=CC(=O)OC1=O)OO | 30.6 ± 2.1 |

| isomer | energy |
|---|---|
| C=CC(C)(N)C(N)=O | 0.0 |
| C=CC(C)(N)C(=N)O | 13.4 ± 0.6 |
| C=C[C@]1(C)N[C@]1(N)O | 33.0 ± 0.6 |